[R]C#C with phenol (addition): computed barriers against R (gas phase, no zero-point energy; relative to separate molecules; lowest routes found; machine-learned potential, ±0.6 kcal/mol)

R = chloro: C#CCl.Oc1ccccc1 → C=C(Cl)C1C=CC=CC1=O

R,barrier / kcal/mol,reaction energy / kcal/mol
acetoxy,29.5,-31.7
cyclobutyl,32.9,-17.9
chloro,33.0,-26.0
allyl,34.1,-18.6
silyl,34.5,-10.4
trimethylsilyl,36.4,-9.1